Computed reactions, easiest found (gas phase, no zero-point energy; relative to separate molecules; from a machine-learned potential, ±2 kJ/mol)

CNC(S)(C=N)ON
  C[NH2+]C([S-])(C=N)ON   energy change 23 kJ/mol, Ea = 116 kJ/mol  ([1,3] hydrogen shift)
  CN[C@@]1(S)ON[C@@H]1N   energy change 8 kJ/mol, Ea = 261 kJ/mol

F.O=C=CC(=O)O
  O=C(F)C=C(O)O   energy change -72 kJ/mol, Ea = 0 kJ/mol  (addition)
  O=C(O)CC(=O)F   energy change -97 kJ/mol, Ea = 148 kJ/mol  (addition)
  O=C(O)/C=C(\O)F   energy change -69 kJ/mol, Ea = 185 kJ/mol  (addition)
  O=CC(F)C(=O)O   energy change 12 kJ/mol, Ea = 349 kJ/mol  (addition)